[3,3] sigmatropic shift, calculated (gas phase, electronic energies; closed-shell steps only; machine-learned potential)

(barrier, reaction energy; kcal/mol)
C=C=C(C)C(C=O)NCC → CC#CCO/C=C\NCC: 47 ± 1, 17 ± 1
C/C=N/C(C)C=C=NC → C#CN(C)C(C)/N=C/C: 41 ± 1, 17 ± 1
C#CN(C#C)OC=C → C#CN=C=CCC=O: 10 ± 1, -71 ± 1
CC(=O)N(C)OC#N → C/N=C(/C)ON=C=O: 33 ± 2, 3 ± 1
CCC1=C=CCOC1=C=O → C=CC1=C(CC)C(=O)C1=O: 22 ± 1, -57 ± 1
C/C=C1/CSC1(C)OC(=S)Cl → CC1=C(C(C)SC(=O)Cl)CS1: 20 ± 1, -19 ± 1
N#CC1(F)CSSCN1C=N → FC1=C=NN/C=N\CSSC1: 82 ± 1, 62 ± 1
C=C(N=N)C1([SiH3])C=CC(C)=N1 → C=C=NNC1(C)C=CC([SiH3])=N1: 52 ± 1, 19 ± 1
C=C1O[C@H]2C=C(C)[C@@]12C → C[C@]12C=C[C@@]1(C)CC2=O: 32 ± 1, -16 ± 1
C=C(C)C(Br)CS(C)(=O)=O → C=S(C)(=O)OC/C(C)=C/Br: 79 ± 1, 55 ± 1